Isomers by computed energy, kcal/mol (gas phase, electronic energies; best shapes found; ±0.5 kcal/mol)

isomer,energy
C=C1CC=C(OCN)C(=O)O1,0.0
NCOC(=C=O)C1CC(=O)C1,33.8
C=C(O)/C=C\C(=C=O)OCN,35.5

isomer,energy
[SiH3]OC(S)C=S,0.0
SC1C[SiH2]SO1,0.5
O=CC([SiH3])SS,6.5
[SiH3]CSOC=S,26.2
OSC([SiH3])C=S,26.4
[SiH3][C@@H]1SO[C@H]1S,37.8

isomer,energy
C=CCC/C=C\S,0.0
C=CC/C=C/CS,0.3
C[C@@H]1C[C@H]1/C=C/S,3.1
SC[C@@H]1C[C@@H]2C[C@H]12,10.9

isomer,energy
CC(F)(Cl)CCC=O,0.0
C[C@@]1(F)CO[C@H](Cl)C1,1.2
CC(F)(CCl)CC=O,2.1
CCC(F)(Cl)CC=O,3.5
CC(Cl)(CF)CC=O,6.1
CC(F)(/C=C/O)CCl,11.3